Loss of hydrogen cyanide, calculated (gas phase, electronic energies; products apart; closed-shell steps only; ±0.7 kcal/mol)

(barrier, reaction energy; kcal/mol)
CC(C)C(=O)C(C)C=N | C#N.C/C=C(\O)C(C)C | 42.1 | 19.6
C=C=C(CN=C)C(C)Cl | C#N.C=CC(=C)C(C)Cl | 42.7 | -10.5
CCC(=C=C(C)OC)C=N | C#N.CCC#CC(C)OC | 52.4 | 16.9
C=NC(C)(F)/C(=C/O)CCl | C#N.C/C(F)=C(/CO)CCl | 53.1 | 11.1
C=CC(Cl)N(CNO)N=C | C#N.C=CC(Cl)NCNO | 65.5 | -12.8
CC(C)C(=O)C(C)C=N | C#N.CCC(=O)C(C)C | 94.6 | 8.6